Calculated relative energies of isomers, kcal/mol (gas phase, electronic energies; best shapes found; ±0.6 kcal/mol)

isomer,energy
N=C=C[C@H]1[C]N[C@H](N)N(N)S1,0.0
N=C=CC#CNC(N)N(N)S,2.3
N=C=CC#CNC(N)N([NH3+])[S-],18.6

isomer,energy
C=C1CC=C1/C(F)=C/Br,0.0
C=C1C=C/C1=C(\F)CBr,0.8
C=C=C(C=C)/C(F)=C/Br,7.4
C#CC/C=C/C(F)=C/Br,7.5
CC1=CC=C1/C(F)=C/Br,29.1

isomer,energy
C[C@H](O)[C@@H](C)C(N)(N)F,0.0
C[C@H](O)[C@H](N)[C@@](C)(N)F,5.4
C[C-](O)[C@H]([NH3+])[C@@](C)(N)F,72.7

isomer,energy
CCC1=C(N)C=C(C)C1,0.0
CCC1C=C(C)C=C1N,0.7
CCC1C=C(N)C=C1C,0.9
CCC1(N)C=CC(C)=C1,7.4
CC1=C[C@]2(N)[C@@H](C)[C@@H]2C1,13.2
CC1=C[C@H](N)[C@H]2[C@H](C)[C@@H]12,13.3

isomer,energy
C/C=N/C1(P)ONC(=O)O1,0.0
C/C=N/C(=P)ONC(=O)O,4.2
C/C=N/C(=P)OC(=O)NO,10.0
C/C=N/C1(P)ON=C(O)O1,10.1

isomer,energy
C[C@]12CC[C@H](CO1)N2,0.0
C=C(N)CCC(C)=O,0.8
OCC1CCC=CN1,6.5
C=C1CCC(N)CO1,10.8
C=C(CCC=N)OC,25.2
C=C(CC)OCC=N,26.2
C=C=CCC(N)CO,35.4
C#CCCC(N)CO,37.5
CCC1CO[C]CN1,64.5
C=C1CCC([NH3+])[CH-]O1,85.2

isomer,energy
C[C@@H]1NC(=O)[C@H]2O[C@H](F)N=C21,0.0
C[C@@H]1NC(=O)[C@@H]2O[C@H](F)N=C21,0.6
C[C@@H]1NC(=O)C2=C1N[C@@H](F)O2,3.7
CC(N)c1nc(F)oc1C=O,9.5
C[C@H](N)C1=N[C@@H](F)OC1=C=O,26.4
C/C(N)=C1\NC(F)OC1=C=O,35.1

isomer,energy
CC1=NOC(C(C)N)=PC1,0.0
C/C=C1/NC(C)(N=O)CP1,11.7
CC1=NO[C@]2(N[C@@H]2C)PC1,17.2
C[C@H]1N[C@]12ON[C@@]1(C)CP12,26.3
C/C(C/P=C1\NC1C)=N/O,27.9
C/C(C/P=C1/NC1C)=N/O,29.5

isomer,energy
C[C@H]1NC=C[C@@]1(N)Br,0.0
C[C@H]1N[C@H](N)C=C1Br,6.4
CC(N)/C(Br)=C\C=N,14.9
C[C@H]1N[C@@H]2N[C@@H]2[C@H]1Br,21.4

isomer,energy
CC1(C(=O)O[SiH3])CC=NC1,0.0
C=CN1CC1(C)C(=O)O[SiH3],34.0
C=CN1CC(C)=C(O[SiH3])O1,73.7